Loss of acetic acid, calculated reaction energy and barrier (electronic energies, gas phase; products apart; closed-shell steps only; from a machine-learned potential)

reaction energy, barrier in kJ/mol
- COC/C=C/C(O)OC(C)=O → CC(=O)O.COC/C=C/C=O: +28 ± 2, 184 ± 2
- CC(=O)O/C=C\CO → C=CC=O.CC(=O)O: +3 ± 1, 228 ± 1
- CC(=O)N/C=C/C(O)CC(=O)O → CC(=O)N/C=C/C=O.CC(=O)O: +38 ± 4, 296 ± 4
- CC(=O)O/C=C/C(O)[N+](=O)[O-] → CC(=O)O.O=NOC=C=CO: +132 ± 3, 324 ± 3
- COc1ccc(/C=C/C(O)OC(C)=O)cc1 → CC(=O)O.COc1ccc(/C=C/C=O)cc1: +30 ± 3, 325 ± 3